Computed reactant, transition state and product (gas phase, electronic energies; ±3 kJ/mol)

CCC(=C=O)CNCF → C=NCC(=C=O)CC.F (loss of hydrogen fluoride)

Start (Å)
C 1.23 0.41 1.71
C 0.66 1.20 0.55
C 0.78 0.47 -0.77
C 1.52 0.97 -1.73
O 2.18 1.42 -2.58
C 0.09 -0.85 -1.04
N -1.37 -0.77 -1.11
C -2.12 -1.16 0.00
F -1.98 -0.31 1.12
H 0.70 -0.54 1.83
H 2.29 0.20 1.57
H 1.11 0.96 2.65
H -0.39 1.42 0.73
H 1.17 2.16 0.47
H 0.33 -1.56 -0.25
H 0.47 -1.27 -1.97
H -1.70 0.08 -1.55
H -1.80 -2.14 0.35
H -3.18 -1.16 -0.24

Saddle point (Å), 173 kJ/mol above the start
C 1.22 0.32 1.73
C 0.64 1.09 0.55
C 0.84 0.36 -0.77
C 1.60 0.87 -1.72
O 2.29 1.33 -2.54
C 0.14 -0.93 -1.05
N -1.31 -0.74 -0.95
C -2.06 -1.31 -0.09
F -2.48 0.85 0.45
H 0.74 -0.66 1.84
H 2.29 0.15 1.61
H 1.05 0.87 2.65
H -0.44 1.24 0.68
H 1.10 2.07 0.48
H 0.41 -1.71 -0.33
H 0.38 -1.30 -2.05
H -1.70 0.15 -1.25
H -1.65 -2.11 0.52
H -3.09 -1.01 -0.02

Product (Å), 12 kJ/mol from the start
C 1.23 0.06 1.87
C 0.76 1.00 0.76
C 0.86 0.38 -0.61
C 1.57 0.97 -1.56
O 2.21 1.49 -2.38
C 0.10 -0.87 -0.95
N -1.33 -0.64 -0.78
C -1.95 -1.37 0.05
F -2.66 1.37 -1.86
H 0.62 -0.85 1.90
H 2.26 -0.23 1.72
H 1.14 0.55 2.84
H -0.28 1.30 0.94
H 1.35 1.92 0.79
H 0.43 -1.70 -0.32
H 0.28 -1.15 -1.99
H -2.15 0.64 -1.52
H -1.46 -2.15 0.63
H -3.01 -1.21 0.20

Bond lengths, start to saddle to product (Å; atoms in order): N7–H17 1.01, 1.03, 1.69; C8–F9 1.42, 2.27, 3.41; F9–H17 2.71, 1.99, 0.95


C=NC[C@@H]1CC[C@H](C)O1 → C=NC.CC1CC=CO1

Start (Å)
C -1.23 1.17 2.58
N -1.26 0.59 1.46
C -0.91 -0.82 1.43
C 0.06 -1.15 0.31
C 1.28 -0.24 0.22
C 1.57 -0.23 -1.27
C 0.16 -0.27 -1.86
C -0.47 1.10 -2.01
O -0.60 -1.06 -0.95
H -1.48 2.22 2.64
H -0.95 0.66 3.51
H -1.83 -1.39 1.25
H -0.49 -1.15 2.39
H 0.38 -2.19 0.46
H 2.11 -0.60 0.82
H 1.03 0.76 0.57
H 2.14 0.64 -1.60
H 2.12 -1.13 -1.56
H 0.14 -0.79 -2.82
H -0.46 1.64 -1.06
H 0.07 1.69 -2.76
H -1.50 1.00 -2.33

Saddle point (Å), 233 kJ/mol above the start
C -0.15 1.23 1.83
N -1.29 0.63 1.39
C -1.31 -0.67 1.60
C 0.09 -1.38 0.23
C 1.20 -0.53 0.33
C 1.44 0.03 -1.06
C 0.13 -0.28 -1.78
C -0.81 0.90 -1.89
O -0.49 -1.34 -1.01
H -0.09 2.30 1.66
H 0.28 0.90 2.78
H -2.17 -1.23 1.24
H -0.78 -1.10 2.46
H 0.01 -2.34 0.71
H 2.02 -0.78 0.99
H 0.69 0.62 1.05
H 1.66 1.10 -1.07
H 2.29 -0.49 -1.52
H 0.31 -0.71 -2.77
H -1.03 1.30 -0.90
H -0.36 1.68 -2.51
H -1.75 0.59 -2.35

Product (Å), 77 kJ/mol from the start
C 0.30 1.64 2.20
N -0.81 1.38 1.30
C -1.51 0.35 1.54
C 0.51 -1.88 0.11
C 1.54 -1.05 0.01
C 1.23 -0.06 -1.09
C 0.02 -0.73 -1.76
C -1.08 0.21 -2.17
O -0.49 -1.68 -0.79
H 0.16 2.62 2.65
H 0.39 0.89 2.99
H -2.34 0.11 0.88
H -1.31 -0.32 2.38
H 0.34 -2.69 0.81
H 2.40 -1.04 0.65
H 1.22 1.67 1.62
H 0.97 0.92 -0.68
H 2.05 0.07 -1.79
H 0.36 -1.32 -2.61
H -1.38 0.84 -1.33
H -0.73 0.86 -2.98
H -1.95 -0.34 -2.53

Changing bonds at start, saddle and product (Å; atoms numbered as listed): C3–C4 1.52, 2.08, 3.33; C5–H16 1.09, 1.44, 3.18; C1–H16 3.05, 1.31, 1.09